C/C=C/B(O)O with 6 partners: lowest calculated barriers found (electronic energies, gas phase; relative to separate molecules; closed-shell steps only; from a machine-learned potential, ±0.7 kcal/mol)

| partner | products | barrier (kcal/mol) | reaction energy (kcal/mol) |
|---|---|---|---|
| furan | C[C@@H]1[C@@H](B(O)O)[C@@H]2C=C[C@H]1O2 | 22.9 | -14.3 |
| pyridine | C[C@@H]1[C@@H](B(O)O)[C@H]2C=C[C@@H]1N=C2 | 29.4 | -1.9 |
| imidazole | C=CC(B(O)O)C1NC=CN1 | 38.8 | 11.8 |
| hydroxylamine | CC(CB(O)O)ON | 44.7 | -21.4 |
| phosphine | CCC(P)B(O)O | 45.0 | -24.3 |
| trimethylamine | CC(CB(O)O)CN(C)C | 79.5 | -21.8 |